Computed barriers and reaction energies (gas phase, no zero-point energy; reactants and products apart)

C/[N:2]=[CH:1]\CF.[N+](#[CH:3])[O-:4] → C[N:2]1[CH:1](CF)[O:4]N=[CH:3]1 ([3+2] cycloaddition): formed C1–O4, N2–C3; Ea = 52 ± 2 kJ/mol, ΔE -187 ± 2 kJ/mol

FC/[CH:1]=N\[CH3:2].[O-][N+:4]#[CH:3] → [O-][N+:4]([CH:1](CF)N=[CH2:2])=[CH2:3] (addition): broken C2–H5; formed C1–N4, H5–C3; Ea = 173 ± 2 kJ/mol, ΔE -85 ± 2 kJ/mol

C/[N:1]=C\[CH2:2]F.[O-][N+:4]#[CH:3] → C[N:1](/C=[CH:2]/F)[N+:4]([O-])=[CH2:3] (addition): broken C2–H5; formed N1–N4, H5–C3; Ea = 183 ± 2 kJ/mol, ΔE -1 ± 2 kJ/mol

C/N=C\[CH2:1]F.[N+](#[CH:2])[O-:3] → C/N=C\[CH:1](F)/[CH:2]=N\[OH:3] (addition): broken C1–H4; formed C1–C2, H4–O3; Ea = 218 ± 3 kJ/mol, ΔE -135 ± 2 kJ/mol

---

C/N=C/C([NH2:1])=[O:2].[N+](#[CH:3])[O-:4] → C/N=C/C(=[NH:1])[O:2]/[CH:3]=N\[OH:4] (addition): broken N1–H5; formed O2–C3, H5–O4; Ea = 54 ± 3 kJ/mol, ΔE -45 ± 3 kJ/mol

---

OC[N:2]=[CH2:1].[N+](#[CH:3])[O-:4] → OC[N:2]1[CH2:1][O:4]N=[CH:3]1 ([3+2] cycloaddition): formed C1–O4, N2–C3; Ea = 44 ± 2 kJ/mol, ΔE -173 ± 2 kJ/mol

---

C=NCC(=[O:1])[OH:2].[N+](#[CH:3])[O-:4] → C=NCC([O:1]/[CH:3]=N\[OH:4])=[O:2] (addition): broken O2–H5; formed O1–C3, H5–O4; Ea = 48 ± 3 kJ/mol, ΔE -93 ± 3 kJ/mol

---

C#[N+:2][O-:3].C=[N:1]CC1CC1 → C#[N:2].C=[N+:1](CC1CC1)[O-:3] (substitution at oxygen): broken N2–O3; formed N1–O3; Ea = 223 ± 3 kJ/mol, ΔE -82 ± 3 kJ/mol

---

CC(=O)C[N:2]=[CH2:1].[N+](#[CH:3])[O-:4] → CC(=O)C[N:2]1[CH2:1][O:4]N=[CH:3]1 ([3+2] cycloaddition): formed C1–O4, N2–C3; Ea = 51 ± 3 kJ/mol, ΔE -168 ± 3 kJ/mol

C=NC[C:1](C)=[O:2].[N+](#[CH:3])[O-:4] → C=NC[C:1]1(C)[O:2][CH:3]=N[O:4]1 ([3+2] cycloaddition): formed C1–O4, O2–C3; Ea = 61 ± 3 kJ/mol, ΔE -152 ± 3 kJ/mol

C=N[CH2:1]C(C)=[O:2].[N+](#[CH:3])[O-:4] → C=N/[CH:1]=C(\C)[O:2]/[CH:3]=N\[OH:4] (addition): broken C1–H5; formed O2–C3, H5–O4; Ea = 113 ± 3 kJ/mol, ΔE -77 ± 3 kJ/mol

---

FC(F)(F)OC[N:2]=[CH2:1].[N+](#[CH:3])[O-:4] → FC(F)(F)OC[N:2]1[CH2:1][O:4]N=[CH:3]1 ([3+2] cycloaddition): formed C1–O4, N2–C3; Ea = 59 ± 3 kJ/mol, ΔE -169 ± 3 kJ/mol

FC(F)(F)O[CH2:2]N=[CH2:1].[O-][N+:4]#[CH:3] → [O-][N+:4]([CH2:1]/N=[CH:2]\OC(F)(F)F)=[CH2:3] (addition): broken C2–H5; formed C1–N4, H5–C3; Ea = 169 ± 3 kJ/mol, ΔE -103 ± 3 kJ/mol

FC(F)(F)[O:3][CH2:2]N=[CH2:1].[N+](#[CH:4])[O-:5] → FC(F)(F)[O:3]/[CH:4]=N\[O:5][CH2:1]N=[CH2:2] (two become one): broken C2–O3; formed C1–O5, O3–C4; Ea = 210 ± 3 kJ/mol, ΔE -63 ± 3 kJ/mol

---

CSC[N:2]=[CH2:1].c1c[cH:4]o[cH:3]1 → CSC[N:2]1[CH2:1][C@H:4]2C=C[C@@H:3]1O2 ([4+2] cycloaddition): formed C1–C4, N2–C3; Ea = 99 ± 3 kJ/mol, ΔE -22 ± 3 kJ/mol

CS[CH2:2]N=[CH2:1].c1c[cH:3][cH:4]o1 → CS/[CH:2]=N\[CH2:1][CH:3]1C=CO[CH2:4]1 (addition): broken C2–H5; formed C1–C3, H5–C4; Ea = 167 ± 3 kJ/mol, ΔE -53 ± 3 kJ/mol

CSCN=[CH2:1].c1c[cH:3]o[cH:2]1 → CSC/N=[CH:1]\[CH:2]1C=C[CH2:3]O1 (addition): broken C1–H4; formed C1–C2, H4–C3; Ea = 223 ± 3 kJ/mol, ΔE -18 ± 3 kJ/mol

CS[CH2:2]N=[CH2:1].c1c[cH:4]o[cH:3]1 → CS/[CH:2]=N/[CH2:1][CH:4]1C=C[CH2:3]O1 (addition): broken C2–H5; formed C1–C4, H5–C3; Ea = 223 ± 9 kJ/mol, ΔE -54 ± 3 kJ/mol